Loss of hydrogen sulfide, calculated (gas phase, no zero-point energy; products apart; closed-shell steps only)

(reaction energy; kJ/mol)
C[C@H](S)[C@@H]1CCN=C1CON>>C=CC1CCN=C1CON.S  +95 ± 3
C=C(N)CC(C)(S)N(C)OC>>C=C(N)/C=C(\C)N(C)OC.S  +74 ± 3
CC[C@H](CF)[C@@](C)(O)S>>CCC(CF)C(C)=O.S  +24 ± 3
CC1CC(F)=C1CS>>C=C1C(F)=CC1C.S  +94 ± 2
CP(O)C(F)(F)/N=C\S>>CP1OC=NC1(F)F.S  +11 ± 3
N[C@H]1C[C@@](O)(S)C[C@@H]1F>>N[C@H]1CC(O)=C[C@@H]1F.S  +70 ± 3
CO/C(S)=C/CS>>C=CC(=S)OC.S  +12 ± 2
CC/N=C(\SS)C(C)C>>C/C=N/C(=S)C(C)C.S  +68 ± 3
O=C1CC(S)C(=O)N1>>O=C1C=CC(=O)N1.S  +89 ± 2
CCSS>>CC=S.S  +100 ± 1
C[C@H]1CC=C(O)[C@]1(C)S>>CC1=C(O)C=CC1C.S  +76 ± 3
CC1=C(N)C(S)CS1>>Cc1sccc1N.S  +19 ± 2